Computed activation energies (gas phase, no zero-point energy; relative to separate molecules; closed-shell steps only; from a machine-learned potential, ±3 kJ/mol)

C=C/C=C(\Cl)C(C)N

| product | barrier (kJ/mol) |
|---|---|
| C[C@@H](N)[C@@]1(Cl)C=CC1 | 233 |
| C=CC=C=C(C)N.Cl | 306 |
| C=C/C=C(\Cl)C=C.N | 327 |
| C=CC[C@@]1(Cl)N[C@H]1C | 348 |
| C/C=C/[C@@]1(Cl)C[C@@H]1N | 389 |

---

C#CN(C)N=C.O=C(F)ON1NO1

| product | barrier (kJ/mol) |
|---|---|
| C=NN(C)/C(=C/N1NO1)OC(=O)F | 124 |

---

C=CC(C)(N)Cl.S=C1C=C1

| product | barrier (kJ/mol) |
|---|---|
| C[C@@](N)(Cl)[C@H]1C[C@H]2C=C2S1 | 96 |
| C=CC(N)(Cl)CCC=C=S | 221 |
| C=C[C@@](N)(Cl)C[C@@H]1C=C1S | 288 |

---

C/N=C(\CN)C(Cl)=C=O

| product | barrier (kJ/mol) |
|---|---|
| CN1C(=O)C(Cl)=C1CN | 57 |